Computed reactions and their energies (gas phase, electronic energies; products apart)

Reactions of NC(P)OC#CBr

| product | reaction energy (kJ/mol) |
|---|---|
| N=CP.O=C=CBr | -64 ± 2 |
| NC=P.O=C=CBr | -91 ± 2 |
| NC(P)C(Br)=C=O | -160 ± 2 |

Reactions of C[C@H]1S[C@H](S)SN(C)[C@@H]1N

| product | reaction energy (kJ/mol) |
|---|---|
| CC1SC([S-])[SH+]N(C)C1N | 131 ± 3 |
| C[C@@H](S)[C@@H](N)N(C)SC=S | 51 ± 3 |
| CN[C@H](N)[C@@H](C)SC(=S)S | -14 ± 3 |
| CNS[C@@H](S)S[C@H](C)C=N | 58 ± 3 |
| CC1=CN(C)SC(S)S1.N | 65 ± 3 |

Reactions of CCCC(=S)O/C(F)=C/S

| product | reaction energy (kJ/mol) |
|---|---|
| CCC=C=S.O=C(F)CS | 18 ± 3 |
| C=C.C=C(S)O/C(F)=C/S | 166 ± 3 |
| CC/C=C(/[S-])OC(F)C=[SH+] | 179 ± 9 |
| CCCC(=O)S.FC#CS | 178 ± 3 |
| CC/C=C(\S)O/C(F)=C/S | 52 ± 3 |